Isomers by computed energy, kJ/mol (gas phase, no zero-point energy; best shapes found)

isomer,energy
C=CC1C=C(N)SCS1,0
C[C@@H]1[C@H]2SCSC(=N)[C@@H]12,6 ± 3
C[C@@H]1[C@@H]2SCSC(=N)[C@H]12,7 ± 3
NC1=C[C@@H]2C[C@@H]2SCS1,38 ± 3
C=CC(C=C=N)SCS,107 ± 3

isomer,energy
CN1[C@@H]2CS[C@H]1[C@H]2O,0
CN[C@@H]1CO[C@@H]1C=S,94 ± 2
CN1[C@@H]2CO[C@@H]2[C@@H]1S,122 ± 2
CN(C=S)C1[CH-][OH+]C1,315 ± 2

isomer,energy
CC1=CC(C)OC1,0
C/C=C\C(C)C=O,11 ± 1
C[C@@H]1C[C@@]1(C)C=O,16 ± 1
C/C=C\C(C)=C\O,35 ± 1
C=C[C@@H]1[C@@H](C)[C@@H]1O,84 ± 1

isomer,energy
C1=NOCN1,0
C=N/C=N/O,43 ± 1
C=N/C=[NH+]/[O-],73 ± 2
C=NCN=O,125 ± 1

isomer,energy
C/C=C(/C)NCC(C)=O,0
C=C[C@@]1(C)NC[C@H](C)O1,16 ± 3
C=C(O)CN/C(C)=C\C,53 ± 3

isomer,energy
C/C(F)=C\C=C(/C)F,0
C=C(F)C/C=C(/C)F,18 ± 2
C=C(F)C/C=C(\C)F,22 ± 2
C=C(F)[C@@H]1C[C@@]1(C)F,54 ± 2
C=C=CC(C)(F)CF,83 ± 2

isomer,energy
S=C1S/C1=C1/CO1,0
S=C1S/C1=C1\CO1,6 ± 2
S=C=C1SC12CO2,14 ± 2
[S-]C#C/[S+]=C1\CO1,119 ± 2

isomer,energy
CC[C@@H]1C[C@@H](O)[C@@H](O)O1,0
CC[C@@H](O)C[C@@H](O)C=O,22 ± 2
CCC(O)C/C(O)=C\O,59 ± 2

isomer,energy
CCC1=C(N)C(=O)NC1,0
CCC1=C(N)C(O)=NC1,56 ± 3
CC/C(=C\N)CN=C=O,82 ± 3
CCC1CN=C([O-])C1=[NH2+],146 ± 3
CCC1C=[NH+]C([O-])=C1N,185 ± 3
CCC1=C[NH2+]C([O-])=C1N,187 ± 3

isomer,energy
C=C(OC)C(=O)C=C=O,0
C=C(OC)C(O)=C=C=O,80 ± 2
COC1=C(O)C(=C=O)C1,139 ± 2